Calculated reactions, lowest barriers found (electronic energies, gas phase; relative to separate molecules; closed-shell steps only)

{
 "reactant": "C/C=N\\[C@@H]1C[C@@H](C)C1",
 "reactions_kcal_mol": [
  {
   "product": "C=C/N=C/CC(C)C",
   "barrier": 57.7,
   "reaction_energy": -8.1,
   "error": 0.6
  },
  {
   "product": "C=C/N=C\\CC(C)C",
   "barrier": 64.4,
   "reaction_energy": -4.9,
   "error": 0.6
  }
 ]
}

{
 "reactant": "NNC(=S)Cl.O=c1onc(O)s1",
 "reactions_kcal_mol": [
  {
   "product": "N/N=C(\\Cl)SC1(O)NOC(=O)S1",
   "barrier": 24.6,
   "reaction_energy": 1.7,
   "error": 0.8,
   "type": "addition"
  },
  {
   "product": "O=C([NH2+]NC(=S)Cl)O/N=C(/O)[S-]",
   "barrier": 33.9,
   "reaction_energy": 26.7,
   "error": 0.8
  },
  {
   "product": "NN(C(=S)Cl)C1(O)ON=C(O)S1",
   "barrier": 46.0,
   "reaction_energy": 14.6,
   "error": 0.8,
   "type": "addition"
  }
 ]
}

{
 "reactant": "C1=COCCO1.CN1CC(=N)N1",
 "reactions_kcal_mol": [
  {
   "product": "CN1CC(NC2COCCO2)=N1",
   "barrier": 34.9,
   "reaction_energy": -20.4,
   "error": 0.9,
   "type": "addition"
  },
  {
   "product": "CN1C=C(NC2COCCO2)N1",
   "barrier": 49.1,
   "reaction_energy": -8.5,
   "error": 0.9,
   "type": "addition"
  },
  {
   "product": "CN1CC(=N)N1C1COCCO1",
   "barrier": 53.0,
   "reaction_energy": -22.8,
   "error": 0.8,
   "type": "addition"
  }
 ]
}

{
 "reactant": "CCNCOC.N/N=C\\C[SiH3]",
 "reactions_kcal_mol": [
  {
   "product": "COCNCCC(C[SiH3])NN",
   "barrier": 73.6,
   "reaction_energy": -9.0,
   "error": 2.1,
   "type": "addition"
  }
 ]
}